Isomers by computed energy, eV (gas phase, no zero-point energy; best shapes found; ±0.02 eV)

CCN(N)C(=O)C(S)S < CC/[N+](N)=C(\O)C([S-])S < CCN(N)C(O)=C(S)S < CC/[N+](N)=C(/O)C([S-])S
0.00, 0.79, 0.87, 0.93

---

C[C@H]1O[Si@H](C)SC1=O < CC1O[SiH2]CSC1=O < C=CC(=O)SC[SiH2]O < C[C@H](C=O)O[Si@H]1CS1 < CC1=C(O)SC[SiH2]O1 < CC(C=O)O[SiH2]C=S < CC(=C=O)O[SiH2]CS
0.00, 1.35, 1.46, 1.63, 1.92, 2.63, 2.92

---

NSC12CP1C2 < C=PC(=C)SN < CC1(SN)C=P1 < NSP12=C(C1)C2
0.00, 0.08, 0.47, 1.39

---

CC1=CSCC(C)(C)C1 < C/C(C=S)=C/C(C)(C)C < CS/C=C(/C)C=C(C)C < C=C(C)CC(C)(C)C=S
0.00, 0.89, 0.94, 1.04

---

C#CCC1=C(C)C/C1=C\C < C=C1CC12C(C)=C/C2=C\C < C[C@H]1[C@H]2[C@@]13C[C@]1(C)[C@]24C[C@@]314
0.00, 0.29, 2.76

---

CCC(F)C(=O)/C(O)=N\F < CC[C@H]1O[C@]1(F)/C(F)=N\O < CC[C@H]1O[C@]1(F)C(=O)NF < CC[C@H]1O[C@]1(F)/C(O)=N\F < CC/C=[O+]\[C-](F)/C(O)=N\F
0.00, 0.43, 0.62, 0.70, 2.67